Computed reactions, easiest found (electronic energies, gas phase; reactants and products apart; closed-shell steps only; machine-learned potential)

Start: CC[C@H](CN)[C@H](C)S
  C/C=C(\CC)CN.S   energy change +18.4 ± 0.6 kcal/mol; barrier 68.3 ± 0.6 kcal/mol
  C=C(CC)C(C)S.N   energy change +11.6 ± 0.6 kcal/mol; barrier 68.7 ± 0.6 kcal/mol
  C=CC(CC)CN.S   energy change +20.9 ± 0.6 kcal/mol; barrier 68.8 ± 0.6 kcal/mol
  CC=S.CCCCN   energy change +21.9 ± 0.6 kcal/mol; barrier 76.2 ± 0.6 kcal/mol
  CCC(CN)CCS   energy change +0.8 ± 0.6 kcal/mol; barrier 89.1 ± 0.6 kcal/mol
  C.CCC(C=S)CN   energy change +18.2 ± 0.6 kcal/mol; barrier 89.7 ± 2.1 kcal/mol
  C=N.CCCC(C)S   energy change +20.9 ± 0.6 kcal/mol; barrier 105.8 ± 0.6 kcal/mol


Start: CCCC1(F)CC1
  CCC=C1CC1.F   energy change +23.5 ± 0.5 kcal/mol; barrier 69.2 ± 0.5 kcal/mol
  C/C=C(/F)CCC   energy change -8.9 ± 0.5 kcal/mol; barrier 70.8 ± 0.5 kcal/mol
  CCCC1=CC1.F   energy change +37.1 ± 0.5 kcal/mol; barrier 75.1 ± 0.5 kcal/mol
  CC/C=C(/F)CC   energy change -8.7 ± 0.5 kcal/mol; barrier 76.5 ± 2.1 kcal/mol


Start: C=C1COC(C)(C)N(C)C1
  CN1C[C@H]2C[C@H]2OC1(C)C   energy change +8.4 ± 0.7 kcal/mol; barrier 78.6 ± 0.7 kcal/mol
  C.C=C1COC(=C)N(C)C1   energy change +18.3 ± 0.7 kcal/mol; barrier 87.4 ± 0.7 kcal/mol


Start: C=C[C@H](Cl)[C@@H]1C[C@@H](C)S1
  C=C[C@H]1S[C@H](C)C[C@H]1Cl   energy change -15.1 ± 0.6 kcal/mol; barrier 40.8 ± 0.6 kcal/mol
  C=CC(Cl)C=C.CC=S   energy change +29.0 ± 0.6 kcal/mol; barrier 59.7 ± 2.1 kcal/mol
  C=CC[C@H](S)[C@@H](Cl)C=C   energy change +6.0 ± 0.6 kcal/mol; barrier 59.9 ± 2.1 kcal/mol
  C/C=C\Cl.CC1C=CS1   energy change +26.9 ± 0.6 kcal/mol; barrier 60.7 ± 0.7 kcal/mol
  C=C=C[C@@H]1C[C@@H](C)S1.Cl   energy change +29.4 ± 0.6 kcal/mol; barrier 71.5 ± 0.6 kcal/mol


Start: C[C@H]1C[C@]1(F)/C=C(/O)CO
  CCC/C(F)=C\C(O)=C\O   energy change -12.6 ± 0.7 kcal/mol; barrier 50.7 ± 2.1 kcal/mol
  C[C@H]1C[C@]1(F)CC(=O)CO   energy change -11.8 ± 0.7 kcal/mol; barrier 57.3 ± 0.7 kcal/mol
  CC1C=C1/C=C(/O)CO.F   energy change +30.3 ± 0.7 kcal/mol; barrier 69.3 ± 0.7 kcal/mol
  CCC/C(F)=C/C(=O)CO   energy change -23.0 ± 0.7 kcal/mol; barrier 78.9 ± 0.7 kcal/mol
  C=O.C[C@H]1C[C@]1(F)/C=C/O   energy change +22.2 ± 0.7 kcal/mol; barrier 99.0 ± 0.7 kcal/mol


Start: N=C=C(S)C=O.O=C1C=CCO1
  N=C(C(=S)C=O)C1CCOC1=O   energy change -28.0 ± 0.8 kcal/mol; barrier 18.2 ± 0.8 kcal/mol
  N=C(C(=S)C=O)C1COC(=O)C1   energy change -24.4 ± 0.8 kcal/mol; barrier 27.1 ± 0.8 kcal/mol
  N=C1C(S)=CO[C@H]2C(=O)OC[C@@H]12   energy change -31.8 ± 0.8 kcal/mol; barrier 28.4 ± 0.8 kcal/mol
  N=C=C(C=O)SC1(O)C=CCO1   energy change +1.1 ± 0.8 kcal/mol; barrier 29.0 ± 0.8 kcal/mol
  N=C(OC1C=CCO1)C(=S)C=O   energy change +2.3 ± 0.8 kcal/mol; barrier 48.2 ± 0.8 kcal/mol


Start: C=NOC(N)(N=N)SC
  C=NO[C-]([NH3+])SC.N#N   energy change +3.3 ± 0.6 kcal/mol; barrier 21.6 ± 0.6 kcal/mol
  CS/C(N)=N/NCN=O   energy change -2.6 ± 0.6 kcal/mol; barrier 34.1 ± 0.7 kcal/mol
  CN=O.CSC(=N)N=N   energy change +23.9 ± 0.6 kcal/mol; barrier 52.2 ± 0.7 kcal/mol


Start: C=C1CO[C@H](F)[C@H](N[SiH3])C1
  C=C1COCC(N[SiH2]F)C1   energy change -48.6 ± 0.7 kcal/mol; barrier 53.8 ± 0.7 kcal/mol
  F[C@H]1OC[C@@H]2C[SiH2]N[C@@H]1C2   energy change +19.1 ± 0.7 kcal/mol; barrier 100.7 ± 0.8 kcal/mol
  C=C(C)COC(F)/C=N\[SiH3]   energy change +23.1 ± 0.7 kcal/mol; barrier 107.8 ± 0.7 kcal/mol


Start: C[C@]12C=C(SCNO1)[C@H](F)O2
  C[C@@]12OCN[C@@H]1C(=S)[C@H](F)O2   energy change -60.4 ± 0.8 kcal/mol; barrier 28.6 ± 0.8 kcal/mol
  C=N.C[C@]12O[C@@H](F)C(=S)[C@H]1O2   energy change -15.5 ± 0.8 kcal/mol; barrier 31.3 ± 2.2 kcal/mol
  C[C@@]12O[C@@H]1[C@@]1(S[C@@H]1N)[C@H](F)O2   energy change -44.0 ± 0.8 kcal/mol; barrier 53.6 ± 0.8 kcal/mol
  CC1=CC(C(=O)F)SCNO1   energy change -32.2 ± 0.8 kcal/mol; barrier 74.9 ± 0.8 kcal/mol


Start: C=C(CC)OC#CCl
  CCC1=[O+][C-]=C(Cl)C1   energy change +8.5 ± 0.6 kcal/mol; barrier 42.0 ± 0.6 kcal/mol
  C#CCC.O=C=CCl   energy change -0.1 ± 0.6 kcal/mol; barrier 43.4 ± 0.6 kcal/mol
  C=C=CC.O=C=CCl   energy change -0.7 ± 0.6 kcal/mol; barrier 46.8 ± 0.6 kcal/mol
  C=C(CC)C(Cl)=C=O   energy change -42.0 ± 0.6 kcal/mol; barrier 53.2 ± 2.1 kcal/mol


Start: CC(C)CC(C)(C)N(C)OO
  CC(C)CC(C)(C)[NH+](C)O[O-]   energy change +28.7 ± 0.8 kcal/mol; barrier 30.3 ± 0.8 kcal/mol


Start: NC1COOS1
  NC1COS1=O   energy change -51.2 ± 0.4 kcal/mol; barrier 5.8 ± 0.5 kcal/mol